Addition, calculated (gas phase, electronic energies; relative to separate molecules; closed-shell steps only; machine-learned potential)

reaction energy, barrier in kJ/mol
B.CS(=O)c1ccccc1 | BC1C=CC(S(C)=O)C=C1 | -2 ± 3 | 171 ± 3
BO.OCCc1ccccc1 | OBC1(CCO)C=CCC=C1 | +18 ± 3 | 203 ± 4
COC(=O)c1ccccc1.O | COC(=O)C1=CCC(O)C=C1 | +89 ± 2 | 292 ± 2
C#N.COC(=O)c1ccccc1 | COC(=O)C1=CC(C#N)C=CC1 | +32 ± 4 | 236 ± 4
BC.Brc1ccccc1 | CBC1C=C(Br)C=CC1 | +9 ± 3 | 78 ± 3
C=CO.Fc1ccccc1 | O=CCC1C=CC(F)=CC1 | +11 ± 3 | 196 ± 3
O=Cc1ccccc1.c1ccoc1 | O=Cc1cccc(C2C=CCO2)c1 | -18 ± 2 | 239 ± 2
C/C=C/C#CO.CC(S)/C=N\O | CC[C@H](C#CO)[C@H](N=O)[C@@H](C)S | -22 ± 4 | 191 ± 4
COC(=O)c1ccccc1.O | COC(=O)C1=CC(O)CC=C1 | +94 ± 2 | 307 ± 2
Cl.NC(=O)c1ccccc1 | NC(=O)C1=CCC(Cl)C=C1 | +66 ± 3 | 212 ± 3
C=[N+](C)[O-].CN(C)c1ccccc1 | CN(O)CCN(C)c1ccccc1 | -92 ± 4 | 167 ± 4
B.C[Si](C)(C)c1ccccc1 | BC1C=CCC([Si](C)(C)C)=C1 | -3 ± 3 | 148 ± 3
FCC1=C(S)C1.NC(=O)C(=O)O | O=C(O)C(=O)N[C@]1(S)C[C@H]1CF | -162 ± 4 | 210 ± 4
C[Si](C)(C)c1ccccc1.Cl | C[Si](C)(C)C1=CC=CCC1Cl | +59 ± 3 | 191 ± 3
CC#Cc1ccccc1.CO | CC#CC1=CC(OC)CC=C1 | +78 ± 2 | 280 ± 2
C#C/C=C/NC.CC1(O)O[SiH2]1 | C=C=C[C@H](NC)[Si@@H]1O[C@@]1(C)O | -98 ± 3 | 132 ± 3
Cl.O=Cc1ccccc1 | O=C[C@H]1C=CC=C[C@@H]1Cl | +86 ± 3 | 226 ± 3
Cl.OCCc1ccccc1 | OCCC1=CC(Cl)CC=C1 | +66 ± 3 | 171 ± 4
C#[N+][O-].CCc1ccccc1 | CC[C@@H]1C=C[C@@H](C#[N+][O-])C=C1 | +46 ± 3 | 202 ± 4
Brc1ccccc1.C=CC=C | C=C=CCC1CC=CC=C1Br | +92 ± 3 | 257 ± 3
CC(=O)Nc1ccccc1.NN | CC(=O)NC1=CCC(NN)C=C1 | +64 ± 4 | 291 ± 4
CBC.CC(=O)c1ccccc1 | CB(C)C1(C(C)=O)C=CCC=C1 | +14 ± 4 | 178 ± 4
Nc1ccccc1.c1ccoc1 | NC1=CCC=CC1c1ccco1 | +31 ± 4 | 256 ± 4
B.N#CCc1ccccc1 | BC1C=CCC=C1CC#N | -5 ± 3 | 155 ± 3
C=Cc1ccccc1.CN | CNC/C=C1\C=CC=CC1 | +64 ± 3 | 295 ± 3